Lowest calculated barriers found (gas phase, electronic energies; reactants and products apart; closed-shell steps only; machine-learned potential)

From CCNCC1(CC)CC1
* C=CC(CC)CNCC, Ea = 69.1 ± 2.1 kcal/mol, ΔE -4.9 ± 0.6 kcal/mol
* C.C=NCC1(CC)CC1, Ea = 84.8 ± 2.1 kcal/mol, ΔE 16.8 ± 0.6 kcal/mol  (loss of methane)
* CC[C@H]1C[C@@]1(CC)CN, Ea = 114.6 ± 0.8 kcal/mol, ΔE -4.9 ± 0.6 kcal/mol

From CC1ON1OO.N#C/C=[BH-]\C#[O+]
* CC1ON1O/[O+]=C(O)\[BH-]=C/C#N, Ea = 47.8 ± 0.8 kcal/mol, ΔE 4.1 ± 0.8 kcal/mol  (addition)